Isomers by computed energy, kcal/mol (electronic energies, gas phase; best shapes found; ±0.4 kcal/mol)

isomer,energy
N=C1N/C1=C\P,0.0
N=C1N/C1=C/P,0.7
P=CC=C1NN1,11.2
PC=C=C1NN1,32.1
N=[NH+][C-]=C=CP,38.1
PC=C=C1[N-][NH2+]1,52.3